Lowest calculated barriers found (gas phase, no zero-point energy; reactants and products apart; closed-shell steps only; machine-learned potential)

product, barrier, reaction energy (kcal/mol)

C[C@H]1CO[C@]2(C)CO[C@]12N
C=O.CC1=C(N)C(C)CO1	46.1 ± 0.7	+19.3 ± 0.7
C=C(C)OCC(C)C(N)=O	56.5 ± 0.7	-17.4 ± 0.7
C[C@H]1CO[C@](C)(CO)C1=N	57.8 ± 0.7	-6.4 ± 0.7
C[C@H]1CO[C@H](C)COC1=N	85.9 ± 0.7	-5.0 ± 0.7
CCCOC1(C)COC1=N	91.9 ± 0.8	+12.0 ± 0.7

* * *

N=CC#CN=S.O=C=CC1=NN1
N=CC1=C=NSC(C2=NN2)C1=O	18.1 ± 2.2	-44.8 ± 2.2

* * *

C=C=C(C)C(Cl)(C#CC)ON
C#C[C@]1(C)/C(=C/C)[C@@]1(Cl)ON	52.7 ± 0.8	+6.7 ± 0.8
C#C[C@]1(C)/C(=C/C)[C@]1(Cl)ON	53.3 ± 0.8	+6.7 ± 0.8
C=C=C(C)C1=C(Cl)C(C)NO1	64.6 ± 0.8	-30.0 ± 0.8

* * *

C#COC1CO1.COC1(N)OS1
COC(N)=O.[S-]C1=COCC=[O+]1	42.7 ± 0.9	-61.4 ± 2.3